Partners for C=C/C=C\CO: lowest calculated barriers found (gas phase, electronic energies; reactants and products apart; machine-learned potential)

| partner | products | barrier (kJ/mol) | reaction energy (kJ/mol) |
|---|---|---|---|
| pyridine | OC/C=C\[C@@H]1C[C@H]2C=C[C@@H]1N=C2 | 136 ± 4 | -5 ± 4 |
| methyl azide | C=C[C@@H]1[C@H](CO)N=NN1C | 80 ± 3 | -117 ± 3 |
| vinyl alcohol | CC(/C=C\CO)CC=O | 126 ± 2 | -128 ± 2 |
| methanol | C/C=C\C(CO)OC | 217 ± 2 | -71 ± 1 |
| formic acid | C=C/C=C\COC=O.O | 176 ± 2 | -13 ± 2 |